[1,3] hydrogen shift, calculated (electronic energies, gas phase; closed-shell steps only)

barrier, reaction energy in eV
CC1=NC(C)(S)NC1>>CC1=[NH+]C(C)([S-])NC1  1.52 ± 0.02  +0.94 ± 0.02
CC1CCCPC(N)=N1>>CC1CCCPC(=N)N1  1.97 ± 0.03  +0.08 ± 0.03
CCC(C)C(=N)[SiH3]>>CCC(C)C(N)=[SiH2]  2.25 ± 0.02  +0.88 ± 0.02
C[C@H](C(S)=C=O)[Si@](N)(O)SN>>C[C@H](C(=S)C=O)[Si@](N)(O)SN  2.31 ± 0.09  -0.36 ± 0.03
COC1=C=C(Br)N=C(N)O1>>COC1=C=C(Br)NC(=N)O1  2.39 ± 0.03  +0.24 ± 0.03
CC(=N)C1(S)CO1>>C=C(N)C1(S)CO1  3.02 ± 0.02  +0.12 ± 0.02